Lowest calculated barriers found (electronic energies, gas phase; relative to separate molecules; products apart, ions in contact; closed-shell steps only; machine-learned potential)

reactant: CC(CCCO)C(=N)N
product: CC(C#N)CCCO.N
reaction energy: 9.7 ± 0.6 kcal/mol
barrier: 67.0 ± 0.6 kcal/mol

reactant: CC(CCCO)C(=N)N
product: CC(CCCO)=C(N)N
reaction energy: 9.2 ± 0.6 kcal/mol
barrier: 69.3 ± 0.6 kcal/mol

reactant: CC(CCCO)C(=N)N
product: C=O.CCC(C)C(=N)N
reaction energy: 19.9 ± 0.6 kcal/mol
barrier: 93.1 ± 0.6 kcal/mol

reactant: CC(CCCO)C(=N)N
product: CCCCCO.N=C=N
reaction energy: 24.6 ± 0.6 kcal/mol
barrier: 99.4 ± 0.6 kcal/mol

* * *

reactant: CN(C)C1=C(O)C1Cl
product: CN(C)C1=CC1=O.Cl
reaction energy: -5.9 ± 0.6 kcal/mol
barrier: 8.7 ± 0.6 kcal/mol

reactant: CN(C)C1=C(O)C1Cl
product: CN(C)/C(C=O)=C\Cl
reaction energy: -32.3 ± 0.6 kcal/mol
barrier: 61.8 ± 0.6 kcal/mol

reactant: CN(C)C1=C(O)C1Cl
product: CN(C)C(=C=O)CCl
reaction energy: -27.0 ± 0.6 kcal/mol
barrier: 66.4 ± 0.6 kcal/mol

* * *

reactant: C=C(C(O)CBr)N(C)C
product: Br.C=C(O)C(=C)N(C)C
reaction energy: 12.7 ± 0.6 kcal/mol
barrier: 59.8 ± 0.7 kcal/mol

reactant: C=C(C(O)CBr)N(C)C
product: C=CN(C)C.O=CCBr
reaction energy: 16.7 ± 0.6 kcal/mol
barrier: 88.4 ± 0.6 kcal/mol

reactant: C=C(C(O)CBr)N(C)C
product: C=C(C=O)N(C)C.CBr
reaction energy: 12.1 ± 0.6 kcal/mol
barrier: 90.9 ± 0.6 kcal/mol

* * *

reactant: CN([S+]=O)C(=O)N(N)[O-].FC1=C(Cl)N(Br)N1
product: CN(S[O-])/C(O)=[N+](/N)[O-].FC1=N[N+](Br)=C1Cl
reaction energy: 27.6 ± 2.3 kcal/mol
barrier: 34.1 ± 2.3 kcal/mol

reactant: CN([S+]=O)C(=O)N(N)[O-].FC1=C(Cl)N(Br)N1
product: CN1S(=O)ON(N)C1(O)C1(Cl)C(F)=NN1Br
reaction energy: -34.8 ± 2.3 kcal/mol
barrier: 36.8 ± 2.3 kcal/mol